Loss of ethylene: 6 computed examples (gas phase, electronic energies; products apart; closed-shell steps only; ±0.7 kcal/mol)

(barrier, reaction energy; kcal/mol)
C#CN(C)CC>>C=C.C=C=NC  49.4  6.8
C=C(CC)/C(NC)=C(\C)F>>C=C.C=C=C(NC)C(C)F  64.8  37.9
CCO/C(=N/O)N(C)C(O)S>>C=C.CN(/C(O)=N\O)C(O)S  66.1  18.8
CCOC#CC(=N)O>>C=C.N=C(O)C#CO  66.4  20.0
CC[C@](F)(C#N)[C@@H]1COCO1>>C=C.N=C=C(F)C1COCO1  76.5  61.4
CCC#CC(=O)NCC>>C=C.CCC#CC(N)=O  87.6  22.5